Isomers by computed energy, kcal/mol (gas phase, electronic energies; best shapes found; ±0.7 kcal/mol)

CO[C@@H]1OCOC(=S)[C@@H]1C  0.0
CO/C=C(\C)C(=S)OCO  2.0
COC(OCO)C(C)=C=S  20.8

C=C1CC(=N)[C@@H](Br)[C@H](C)C1  0.0
C=C1CC[C@@H](C)[C@H](Br)C1=N  1.3
C[C@@H]1C[C@@H]2C[C@@H]2C(=N)[C@H]1Br  9.0
C[C@@H](CBr)C[C@@H]1C[C@@H]1C#N  9.8
C[C@H](CC1CC1)[C@H](Br)C#N  15.8
C[C@@H]1C[C@H]2[C@@H]3[C@H]2[C@]3(N)[C@H]1Br  29.7
C=CC[C@@H]1C[C@@H]1/C(N)=C\Br  35.3